Computed activation energies (electronic energies, gas phase; closed-shell steps only; ±0.016 eV)

C/C(=[CH:1]\Cl)[OH:2]>>CC([CH2:1]Cl)=[O:2]
broken O2–H3; formed C1–H3
Ea = 2.40 eV

C/[C:1]([OH:2])=[CH:3]\Cl>>C[C:1]#[C:3]Cl.[OH2:2]
broken C1–O2, C3–H4; formed O2–H4
Ea = 3.49 eV

Cl/C=[C:2](\[CH3:1])[OH:3]>>ClC=[C:2]=[CH2:1].[OH2:3]
broken C1–H4, C2–O3; formed O3–H4
Ea = 3.72 eV

Cl/C=[C:2](\[CH3:1])[OH:3]>>ClC=[C:2]=[O:3].[CH4:1]
broken C1–C2, O3–H4; formed C1–H4
Ea = 4.00 eV

C/[C:2](=[CH:1]\[Cl:4])[OH:3]>>C/[C:2](=[CH:1]\[OH:3])[Cl:4]
broken C1–Cl4, C2–O3; formed C1–O3, C2–Cl4
Ea = 4.10 eV

O/[C:2]([CH3:1])=[CH:3]/[Cl:4]>>O[C:2]#[CH:3].[CH3:1][Cl:4]
broken C1–C2, C3–Cl4; formed C1–Cl4
Ea = 5.69 eV

O/C=C(/CC[c:2]1cccc[cH:3]1)[OH:1]>>O/C=C1/CC[C:2]2(C=CC=C[CH2:3]2)[O:1]1
broken O1–H4; formed O1–C2, C3–H4
Ea = 2.91 eV